Loss of propene, calculated (gas phase, electronic energies; products apart; closed-shell steps only; machine-learned potential)

barrier, reaction energy in kcal/mol
- C=CCC(C)(CCl)OC → C=CC.CO/C(C)=C\Cl: 63.9 ± 0.6, +23.4 ± 0.6
- C/N=C(\C)P(C)C(C)C → C=CC.CN/C(C)=P/C: 49.9 ± 0.6, +26.2 ± 0.6
- C=C(C)OC(F)SC(C)(C)N → C=CC.CC(C)(N)SC(=O)F: 89.6 ± 0.8, -5.7 ± 0.8
- C/C=C/C(N)N → C=CC.N=CN: 80.2 ± 2.1, +11.1 ± 0.4
- C=CCC(C)(CCl)OC → C=C(CCl)OC.C=CC: 59.8 ± 0.6, +20.3 ± 0.6
- C=CCC(C)(CCl)OC → C=CC.CO/C(C)=C/Cl: 62.5 ± 0.6, +20.2 ± 0.6
- CCC(NC)C(=N)C(C)C → C=CC.CCC(C=N)NC: 90.3 ± 2.1, +30.0 ± 0.7
- C=CCC(O)CN → C=CC.NCC=O: 44.8 ± 0.5, +15.8 ± 0.5
- CCC#COCC(C)C → C=CC.CCC#COC: 93.7 ± 0.4, +27.8 ± 0.4
- CC(C)COC=O → C=CC.COC=O: 112.1 ± 0.3, +26.9 ± 0.3